Calculated relative energies of isomers, kcal/mol (gas phase, electronic energies; best shapes found; ±0.5 kcal/mol)

O=CC(Cl)C(Br)Br  0
Cl[C@@H]1[C@@H](Br)O[C@H]1Br  11
Cl[C@H]1O[C@H](Br)[C@@H]1Br  12